Calculated reactions and barriers (gas phase, no zero-point energy; machine-learned potential)

C=[C:1]=C[C:2]1(N)CC[CH2:3]1 → C=[C:1]1C=[C:2](N)CC[CH2:3]1 ([1,3] shift of a group): broken C2–C3; formed C1–C3; ΔE = -196 ± 2 kJ/mol, barrier 205 ± 9 kJ/mol

C=C=[CH:1]C1([NH2:2])CCC1 → C=C=[C-:1]C1([NH3+:2])CCC1 ([1,3] hydrogen shift): broken C1–H3; formed N2–H3; ΔE = 241 ± 2 kJ/mol, barrier 263 ± 2 kJ/mol


C=C1C[C:1](CCl)([NH2:2])[O:3]C1=[C:4]=N → C=C(C[C:1](CCl)=[NH:2])C(=[O:3])[CH:4]=N (rearrangement): broken C1–O3, N2–H5; formed C4–H5; ΔE = -52 ± 3 kJ/mol, barrier 163 ± 3 kJ/mol

NC1(CCl)CC(=[CH2:1])C(=C=[NH:2])O1 → NC1(CCl)CC2=C([C][NH:2][CH2:1]2)O1 (ring closure (ring of 5)): formed C1–N2; ΔE = 43 ± 3 kJ/mol, barrier 167 ± 3 kJ/mol

C=C1C[C:1](N)([CH2:2]Cl)[O:3]C1=[C:4]=N → C=C(C/[C:1](N)=[CH:2]/Cl)C(=[O:3])[CH:4]=N (rearrangement): broken C1–O3, C2–H5; formed C4–H5; ΔE = -51 ± 3 kJ/mol, barrier 207 ± 3 kJ/mol

C=C1C[C:1](CCl)([NH2:2])[O:3]C1=C=N → C=C(C[C:1](CCl)=[NH:2])C(=C=N)[OH:3] (rearrangement): broken C1–O3, N2–H4; formed O3–H4; ΔE = 35 ± 3 kJ/mol, barrier 223 ± 3 kJ/mol

N=C=C1O[C:3](CCl)([NH2:4])[CH2:2]C1=[CH2:1] → N=C=C(O[C:3](CCl)=[NH:4])C([CH3:1])=[CH2:2] (rearrangement): broken C2–C3, N4–H5; formed C1–H5; ΔE = 30 ± 3 kJ/mol, barrier 271 ± 3 kJ/mol

N=[C:3]=C1OC(CCl)([NH2:2])CC1=[CH2:1] → N=[C:3]1C2=C([CH3:1])CC(CCl)(O2)[NH:2]1 (rearrangement): broken N2–H4; formed C1–H4, N2–C3; ΔE = 105 ± 3 kJ/mol, barrier 330 ± 3 kJ/mol